[R]C([O-])(C=C)C=C ([1,3] hydrogen shift): calculated barriers for 30 substituents R (gas phase, electronic energies; lowest routes found; machine-learned potential)

R = 4-methylphenyl: C=CC([O-])(C=C)c1ccc(C)cc1 → C=[C-]C(O)(C=C)c1ccc(C)cc1

| R | barrier (kcal/mol) | reaction energy (kcal/mol) |
|---|---|---|
| H | 36.5 ± 0.3 | 20.2 ± 0.2 |
| methyl | 37.0 ± 0.3 | 21.0 ± 0.3 |
| propynyl | 37.2 ± 0.4 | 22.4 ± 0.4 |
| tert-butyl | 37.3 ± 0.4 | 23.5 ± 0.5 |
| cyclobutyl | 37.5 ± 0.4 | 22.6 ± 0.5 |
| 4-fluorophenyl | 37.5 ± 0.9 | 23.7 ± 0.9 |
| isopropenyl | 37.6 ± 0.4 | 21.2 ± 0.4 |
| carboxy | 37.6 ± 0.4 | 20.4 ± 0.4 |
| 4-pyridyl | 37.6 ± 0.8 | 23.4 ± 0.9 |
| ethyl | 37.7 ± 0.3 | 21.7 ± 0.4 |
| 2-furyl | 38.0 ± 0.5 | 24.1 ± 0.5 |
| 4-chlorophenyl | 38.1 ± 0.9 | 23.9 ± 0.9 |
| 4-methoxyphenyl | 38.2 ± 0.6 | 24.6 ± 0.6 |
| carboxymethyl | 38.4 ± 0.4 | 22.9 ± 0.4 |
| 4-methylphenyl | 38.4 ± 0.5 | 23.6 ± 0.6 |
| cyclopropyl | 38.6 ± 0.4 | 23.2 ± 0.4 |
| amino | 38.6 ± 0.5 | 23.6 ± 0.5 |
| 2-thienyl | 38.6 ± 0.8 | 24.4 ± 0.8 |
| methoxymethyl | 38.7 ± 0.4 | 25.0 ± 0.4 |
| cyano | 39.0 ± 0.6 | 25.1 ± 0.6 |
| carbamoyl | 39.1 ± 0.6 | 27.2 ± 0.6 |
| chloromethyl | 39.4 ± 0.6 | 23.9 ± 0.6 |
| trifluoromethyl | 39.5 ± 0.7 | 26.4 ± 0.7 |
| benzyl | 40.0 ± 0.5 | 25.2 ± 0.6 |
| hydroxymethyl | 40.2 ± 0.3 | 26.3 ± 0.3 |
| acetyl | 41.2 ± 0.4 | 24.4 ± 0.4 |
| methoxy | 42.5 ± 0.3 | 29.2 ± 0.3 |
| cyanomethyl | 42.5 ± 0.7 | 26.8 ± 0.7 |
| fluoro | 44.1 ± 0.5 | 31.4 ± 0.5 |
| 2-oxopropyl | 44.7 ± 0.4 | 24.5 ± 0.4 |